Isomers by computed energy, kcal/mol (electronic energies, gas phase; best shapes found; ±0.5 kcal/mol)

isomer,energy
CN(CCl)C(F)=S,0.0
FC(=S)CNCCl,8.7
C=NC(F)(S)CCl,12.0
FC(S)(Cl)N1CC1,27.3
FC1(S)CN1CCl,29.7
[CH2-]/[N+](CCl)=C(/F)S,58.9